Calculated reaction energies (gas phase, no zero-point energy; products apart; closed-shell steps only; ±0.03 eV)

product, reaction energy (eV)

# C[C@H](O)[C@@H](O)C(F)(F)F
C/C=C(/O)C(F)(F)F.O	0.70
C=CC(O)C(F)(F)F.O	0.73
CC(O)C(O)=C(F)F.F	1.42
C/C(O)=C\C(F)(F)F.O	0.39
C.O=CC(O)C(F)(F)F	0.64
CC=O.OCC(F)(F)F	0.71
CCO.O=CC(F)(F)F	1.17